Addition, calculated reaction energy and barrier (electronic energies, gas phase; relative to separate molecules; closed-shell steps only; ±0.7 kcal/mol)

reaction energy, barrier in kcal/mol
Br.ClC/C=C/c1ccco1 | ClC/C=C/[C@H]1OC=C[C@@H]1Br | 1.9 | 34.3
Oc1ccccc1.S/C=C/CCl | OC1=CC[C@H]([C@H](C=S)CCl)C=C1 | 10.3 | 42.7
CC(=O)O/C=C/CCl.Cl | CC(O)(Cl)O/C=C/CCl | 5.2 | 27.9
C=CO.N#CC/C=C/CCl | CC(O)N=C=C/C=C/CCl | -0.3 | 35.6
C=P.FC/C=C\CCl | FCC(/C=C/Cl)CP | -25.9 | 21.0
CC(=O)C/C=C\CCl.NN | CC(=O)CCC(CCl)NN | -22.2 | 55.4
ClC/C=C/c1cccs1.O=CO | O=C(O)C(/C=C1\CC=CS1)CCl | -4.9 | 53.0
C=CC(O)N=N.O=C(Br)C#CF | N=N/C(O)=C/C/C(F)=C/C(=O)Br | -72.8 | 22.3
C#N.FC/C=C/CCl | C=NC(/C=C/F)CCl | -2.7 | 43.9
CS.OC/C=C/CCl | CSC(CCl)CCO | -24.0 | 42.6
C=COC.COC/C=C\CCl | COC/C=C(\CCl)C(C)OC | -25.3 | 89.3
COC(=O)/C=C/CCl.[SiH4] | COC(=O)CC([SiH3])CCl | -28.1 | 55.0
C#C/C=C\CCl.OO | OOC=C=CCCCl | -15.7 | 58.1
COC(=O)/C=C\CCl.[SiH4] | CO/C(=C/CCCl)O[SiH3] | -28.6 | 33.0
C/C=C\CCl.C=COC | C=CC(CCl)CCOC | -20.6 | 45.0